Calculated reactions (gas phase, no zero-point energy; reactants and products apart; ±0.6 kcal/mol)

C[BH:3]C.C[S:1](=O)(CN=[N+]=[N-])=[O:2]>>C[SH:1](=O)(CN=[N+]=[N-])[O:2][B:3](C)C
broken B3-H4; formed S1-H4, O2-B3
Ea = 25.8 kcal/mol, ΔE 9.1 kcal/mol

C1[C@@H]2NC[C@@:2]([NH2:1])([OH:3])[C@H]12>>C1[C@@H]2NC[C:2](=[O:3])[C@H]12.[NH3:1]
broken N1-C2, O3-H4; formed N1-H4
Ea = 41.5 kcal/mol, ΔE 6.6 kcal/mol

C1[C@@H]2NC[C@@:2]([NH2:1])([OH:3])[C@H]12>>C1[C@@H]2NC[C:2](=[NH:1])[C@H]12.[OH2:3]
broken N1-H4, C2-O3; formed O3-H4
Ea = 53.5 kcal/mol, ΔE 11.8 kcal/mol

O[C@:2]1([NH2:1])CN[C@H]2C[C@H:3]21>>O[C:2](CNC1C[CH2:3]1)=[NH:1]
broken N1-H4, C2-C3; formed C3-H4
Ea = 78.3 kcal/mol, ΔE 0.9 kcal/mol

N[C@@]1(O)C[NH:1][C@H:2]2C[C@@H:3]12>>NC1(O)C[N:1]=[CH:2]C[CH2:3]1
broken N1-H4, C2-C3; formed C3-H4
Ea = 86.9 kcal/mol, ΔE -17.9 kcal/mol